Calculated reaction path (gas phase, electronic energies; ±0.8 kcal/mol)

C=C1SSC(=S)[C@H](CC)[C@@H]1C → C=C(SSC=S)C(C)/C=C/C

23
reactant, positions in Å
C -0.15 2.32 1.77
C -0.01 1.01 1.58
S 1.42 0.26 2.30
S 1.02 -1.76 2.17
C 0.39 -2.01 0.57
S 0.22 -3.56 0.09
C -0.11 -0.82 -0.20
C 1.01 -0.14 -1.00
C 1.47 -0.97 -2.19
C -0.90 0.14 0.73
C -1.91 0.95 -0.08
H 0.51 2.87 2.42
H -0.94 2.88 1.27
H -0.83 -1.23 -0.92
H 0.62 0.82 -1.36
H 1.85 0.09 -0.35
H 0.65 -1.17 -2.87
H 2.25 -0.44 -2.74
H 1.88 -1.92 -1.87
H -1.47 -0.49 1.41
H -1.41 1.62 -0.79
H -2.54 1.56 0.57
H -2.55 0.28 -0.65

23
transition state, 59.6 kcal/mol above the reactant
C -0.22 2.46 1.51
C -0.07 1.14 1.48
S 1.36 0.45 2.28
S 0.99 -1.56 2.19
C 0.82 -1.75 0.40
S 0.84 -3.38 -0.17
C -0.19 -0.75 -0.22
C 0.98 -0.21 -0.95
C 1.35 -0.84 -2.22
C -0.96 0.18 0.73
C -2.08 0.88 -0.03
H 0.46 3.09 2.08
H -1.02 2.95 0.98
H -0.87 -1.29 -0.86
H 1.48 0.68 -0.57
H 1.83 -1.27 0.02
H 0.55 -0.73 -2.95
H 2.28 -0.46 -2.63
H 1.42 -1.94 -2.04
H -1.41 -0.48 1.48
H -1.68 1.53 -0.81
H -2.69 1.48 0.64
H -2.72 0.13 -0.50

23
product, 18.9 kcal/mol relative to the reactant
C -0.13 2.20 1.72
C 0.01 0.91 1.40
S 1.51 0.14 2.00
S 0.95 -1.76 2.49
C 1.30 -2.66 1.04
S 0.98 -4.24 0.90
C -0.30 -0.28 -0.80
C 0.76 0.29 -1.37
C 1.30 -0.12 -2.71
C -0.91 0.11 0.53
C -2.25 0.81 0.29
H 0.56 2.69 2.39
H -0.94 2.78 1.31
H -0.82 -1.08 -1.32
H 1.28 1.08 -0.85
H 1.74 -2.05 0.25
H 0.70 -0.91 -3.15
H 1.32 0.73 -3.40
H 2.33 -0.47 -2.61
H -1.13 -0.82 1.07
H -2.12 1.73 -0.27
H -2.75 1.04 1.24
H -2.91 0.16 -0.28

Changing bonds at start, saddle and product (Å; atoms numbered as listed): C5–C7 1.51, 1.55, 3.41; C8–H16 1.09, 1.67, 3.01; C5–H16 2.72, 1.18, 1.09